Computed reactant, transition state and product (gas phase, electronic energies; from a machine-learned potential, ±0.7 kcal/mol)

OC1ONC=C=C1CCl → N=CC#CCCl.O=CO (retro-[4+2] cycloaddition)

Reactant (Å):
O -1.714 0.759 -0.360
C -0.431 0.818 0.179
O 0.524 1.329 -0.760
N 0.779 0.439 -1.844
C 0.297 -0.823 -1.708
C 0.292 -1.345 -0.449
C 0.036 -0.558 0.599
C 0.354 -0.857 2.020
Cl 1.569 0.297 2.671
H -1.988 1.658 -0.566
H -0.341 1.548 0.981
H 0.605 0.930 -2.704
H -0.035 -1.319 -2.607
H 0.772 -1.854 2.109
H -0.517 -0.760 2.664

Transition state (Å), 9.9 kcal/mol above it:
O -1.783 0.696 -0.212
C -0.445 0.918 0.182
O 0.287 1.571 -0.689
N 1.087 0.291 -1.946
C 0.380 -0.804 -1.807
C 0.351 -1.233 -0.487
C 0.143 -0.552 0.590
C 0.336 -0.840 2.029
Cl 1.538 0.277 2.745
H -2.034 1.469 -0.724
H -0.380 1.439 1.148
H 0.877 0.798 -2.803
H -0.271 -1.224 -2.566
H 0.701 -1.850 2.175
H -0.586 -0.692 2.585

Product (Å), at -52.3 kcal/mol:
O -1.800 1.489 1.005
C -0.792 1.861 0.197
O -0.911 2.077 -0.975
N 2.154 -0.329 -2.350
C 0.951 -0.539 -1.979
C 0.649 -0.870 -0.616
C 0.323 -1.103 0.524
C -0.063 -1.346 1.901
Cl 0.913 -0.361 3.034
H -2.597 1.464 0.460
H 0.135 1.935 0.768
H 2.164 -0.092 -3.339
H 0.091 -0.466 -2.645
H 0.087 -2.386 2.172
H -1.101 -1.070 2.065

Bond lengths, start to saddle to product (Å; atoms in order): C2–C7 1.51, 1.64, 3.18; O3–N4 1.42, 1.96, 4.13